Calculated reaction path (gas phase, electronic energies; ±2 kJ/mol)

C/C(=N\CN)C([SiH3])S → C=C([N-]C[NH3+])C([SiH3])S ([1,5] hydrogen shift)

20
reactant, positions in Å
C -1.013 1.197 0.312
C -0.155 0.066 -0.193
N 0.161 -0.977 0.464
C -0.357 -1.136 1.812
N -1.759 -1.539 1.732
C 0.371 0.240 -1.592
Si 1.886 1.372 -1.588
S 0.892 -1.304 -2.401
H -0.977 2.052 -0.359
H -0.698 1.523 1.303
H -2.040 0.846 0.398
H -0.305 -0.208 2.387
H 0.279 -1.873 2.309
H -1.821 -2.401 1.205
H -2.115 -1.735 2.658
H -0.410 0.689 -2.207
H 2.298 1.622 -2.979
H 2.957 0.696 -0.836
H 1.575 2.668 -0.941
H 1.082 -1.929 -1.227

20
transition state, 164 kJ/mol above the reactant
C -1.139 1.041 0.277
C -0.105 0.174 -0.145
N 0.413 -0.816 0.560
C -0.236 -1.024 1.805
N -1.714 -1.211 1.519
C 0.416 0.325 -1.553
Si 2.008 1.332 -1.557
S 0.748 -1.257 -2.399
H -1.475 1.796 -0.418
H -1.133 1.367 1.316
H -1.881 -0.285 0.848
H -0.179 -0.186 2.510
H 0.132 -1.925 2.290
H -1.854 -2.065 0.995
H -2.310 -1.192 2.336
H -0.332 0.843 -2.154
H 2.406 1.593 -2.954
H 3.064 0.571 -0.867
H 1.803 2.627 -0.870
H 1.218 -1.837 -1.285

20
product, 154 kJ/mol relative to the reactant
C -1.426 1.110 0.065
C -0.247 0.452 -0.169
N 0.476 -0.331 0.678
C -0.138 -0.539 1.892
N -1.457 -1.395 1.591
C 0.369 0.509 -1.539
Si 2.194 0.967 -1.450
S 0.210 -1.082 -2.428
H -1.878 1.703 -0.715
H -1.852 1.216 1.056
H -1.910 -0.837 0.845
H -0.542 0.332 2.427
H 0.445 -1.160 2.568
H -1.153 -2.276 1.191
H -2.096 -1.546 2.364
H -0.162 1.222 -2.171
H 2.624 1.382 -2.804
H 3.012 -0.183 -1.033
H 2.399 2.102 -0.526
H 0.983 -1.776 -1.584

Changing bonds at start, saddle and product (Å; atoms numbered as listed): C1-H11 1.09, 1.62, 2.15; N5-H11 2.75, 1.16, 1.03